Calculated start, saddle point and product (gas phase, electronic energies; from a machine-learned potential, ±0.5 kcal/mol)

C#Cc1ccc[nH]1 → C#CC1=NCC=C1 ([1,5] hydrogen shift)

Reactant (Å):
C -1.62 0.74 0.55
C -0.91 0.61 -0.66
C 0.29 -0.00 -0.38
N 0.32 -0.25 0.97
C -0.84 0.20 1.55
C 1.37 -0.37 -1.22
C 2.29 -0.69 -1.93
H -2.60 1.17 0.69
H -1.23 0.93 -1.64
H 1.08 -0.69 1.45
H -1.01 0.10 2.60
H 3.10 -0.96 -2.56

Transition state (Å), 50.4 kcal/mol above it:
C -1.42 0.88 0.58
C -0.78 0.63 -0.62
C 0.31 -0.22 -0.35
N 0.36 -0.58 0.96
C -0.72 0.16 1.57
C 1.31 -0.65 -1.27
C 2.14 -1.00 -2.07
H -2.28 1.50 0.75
H -1.03 1.03 -1.59
H 0.52 0.47 1.66
H -1.02 -0.12 2.56
H 2.87 -1.32 -2.77

Product (Å), at +16.8 kcal/mol:
C -1.21 1.02 0.58
C -0.68 0.70 -0.61
C 0.42 -0.24 -0.32
N 0.57 -0.49 0.94
C -0.45 0.29 1.63
C 1.25 -0.82 -1.32
C 1.91 -1.28 -2.22
H -2.04 1.69 0.76
H -0.96 1.04 -1.59
H 0.03 0.96 2.34
H -1.08 -0.39 2.21
H 2.51 -1.70 -2.99

Bond lengths, start to saddle to product (Å; atoms in order): N4–H10 1.00, 1.28, 2.09; C5–H10 2.11, 1.28, 1.09


NCc1ccc[nH]1 → NCC1=NCC=C1 ([1,5] hydrogen shift)

Reactant (Å):
C -0.19 -1.26 -0.02
C -1.07 -1.58 1.05
C -1.23 -0.44 1.80
N -0.48 0.55 1.22
C 0.16 0.06 0.11
C 1.06 0.92 -0.71
N 1.10 0.43 -2.09
H 0.16 -1.92 -0.80
H -1.53 -2.53 1.25
H -1.81 -0.25 2.69
H -0.42 1.49 1.54
H 0.73 1.96 -0.62
H 2.08 0.88 -0.32
H 1.69 1.02 -2.65
H 0.17 0.46 -2.49

Transition state (Å), 47.3 kcal/mol above it:
C -0.02 -1.21 0.09
C -0.79 -1.55 1.20
C -1.15 -0.35 1.82
N -0.63 0.77 1.05
C 0.09 0.19 0.06
C 0.91 1.02 -0.87
N 0.85 0.47 -2.22
H 0.44 -1.88 -0.62
H -1.06 -2.54 1.53
H -1.93 -0.15 2.54
H -0.16 0.40 2.17
H 0.56 2.06 -0.79
H 1.95 1.01 -0.56
H 1.44 1.00 -2.85
H -0.09 0.54 -2.58

Product (Å), at +11.3 kcal/mol:
C 0.22 -1.20 0.18
C -0.47 -1.52 1.29
C -0.95 -0.24 1.90
N -0.47 0.83 1.04
C 0.19 0.27 0.08
C 0.85 1.06 -1.00
N 0.50 0.50 -2.31
H 0.71 -1.86 -0.52
H -0.65 -2.50 1.69
H -2.04 -0.18 1.97
H -0.56 -0.09 2.91
H 0.59 2.11 -0.86
H 1.94 0.97 -0.88
H 1.01 0.97 -3.04
H -0.48 0.65 -2.49

Bond lengths, start to saddle to product (Å; atoms in order): N4–H11 1.00, 1.27, 2.09; C3–H11 2.11, 1.29, 1.09


C=C[C@@](Cl)(Br)[C@H](F)CC → Br.C=C/C(Cl)=C(/F)CC (loss of hydrogen bromide)

Reactant (Å):
C -0.42 1.11 -2.17
C -0.77 1.24 -0.90
C 0.16 1.31 0.27
Cl 1.86 1.23 -0.18
Br -0.15 3.06 1.12
C -0.20 0.24 1.32
F 0.72 0.29 2.34
C -0.32 -1.19 0.82
C 0.91 -1.83 0.21
H 0.62 1.06 -2.47
H -1.17 1.06 -2.94
H -1.82 1.30 -0.62
H -1.16 0.55 1.74
H -0.63 -1.76 1.70
H -1.16 -1.23 0.12
H 1.79 -1.69 0.84
H 1.13 -1.41 -0.77
H 0.75 -2.89 0.09

Transition state (Å), 46.3 kcal/mol above it:
C 0.18 1.46 -2.35
C -0.25 1.07 -1.14
C 0.60 0.91 -0.00
Cl 2.17 1.49 -0.04
Br -1.41 2.96 1.26
C 0.14 0.24 1.21
F 1.15 0.08 2.11
C -0.60 -1.08 1.01
C 0.28 -2.16 0.40
H 1.22 1.71 -2.53
H -0.50 1.52 -3.18
H -1.29 0.82 -0.98
H -0.59 1.03 1.60
H -0.96 -1.37 1.99
H -1.48 -0.89 0.40
H 1.17 -2.32 1.01
H 0.60 -1.89 -0.60
H -0.26 -3.10 0.34

Product (Å), at +7.4 kcal/mol:
C 0.35 1.65 -2.42
C 0.10 0.85 -1.38
C 0.92 0.74 -0.19
Cl 2.36 1.69 -0.11
Br -1.88 2.59 1.75
C 0.62 -0.07 0.84
F 1.47 -0.13 1.88
C -0.55 -0.97 1.01
C -0.18 -2.43 0.74
H 1.23 2.29 -2.44
H -0.32 1.68 -3.27
H -0.79 0.23 -1.40
H -0.65 2.25 1.12
H -0.90 -0.86 2.03
H -1.36 -0.65 0.36
H 0.64 -2.75 1.37
H 0.11 -2.56 -0.30
H -1.03 -3.08 0.94

Bond lengths, start to saddle to product (Å; atoms in order): C3–Br5 1.97, 3.13, 3.87; C6–H13 1.09, 1.15, 2.66; Br5–H13 2.78, 2.12, 1.42